Easiest reactions found, calculated (gas phase, electronic energies; products apart, ions in contact; closed-shell steps only)

# C#C[C@H]1N(C)O[C@]1(C)OO
→ C#C/C=N/C.CC(=O)OO: Ea = 41.5 ± 0.7 kcal/mol; reaction energy -40.6 ± 0.7 kcal/mol  (retro-[2+2] cycloaddition)
→ C#C/C=[N+](\C)OC(C)=O.[OH-]: Ea = 42.5 ± 2.2 kcal/mol; reaction energy +5.2 ± 2.1 kcal/mol  (loss of hydroxide)
→ C#C/C=N\C.CC(=O)OO: Ea = 43.5 ± 2.1 kcal/mol; reaction energy -40.8 ± 0.7 kcal/mol  (retro-[2+2] cycloaddition)
→ C#CC(C(C)=O)[N+](C)=O.[OH-]: Ea = 52.4 ± 2.1 kcal/mol; reaction energy +3.7 ± 2.1 kcal/mol  (loss of hydroxide)
→ C=C=CN(C)OC(=C)OO: Ea = 57.5 ± 0.8 kcal/mol; reaction energy +9.5 ± 0.7 kcal/mol
→ C#C/C(=C(/C)OO)N(C)O: Ea = 82.5 ± 0.7 kcal/mol; reaction energy +3.0 ± 0.7 kcal/mol